Easiest reactions found, calculated (gas phase, electronic energies; products apart; from a machine-learned potential, ±0.5 kcal/mol)

From CO[C@H]1C=C[C@H](OC(C)=O)C=C1

| product | barrier (kcal/mol) | reaction energy (kcal/mol) | kind |
|---|---|---|---|
| CO[C@@H]1C=CC=C[C@H]1OC(C)=O | 41.0 | -1.1 | [3,3] sigmatropic shift |
| C=O.CC(=O)OC1C=CC=CC1 | 44.9 | 6.7 | loss of formaldehyde |
| CC(=O)O.COc1ccccc1 | 46.7 | -25.6 | loss of acetic acid |
| CC(=O)Oc1ccccc1.CO | 50.3 | -18.8 | loss of methanol |